Calculated relative energies of isomers, kJ/mol (electronic energies, gas phase; best shapes found)

O=C=CP=O  0
O=C=PC=O  72 ± 1
O=C1C2OP12  210 ± 1

---

CSC1=CCC(N)N1  0
CSC(=N)CCC=N  8 ± 2
CS/C(N)=C/CC=N  31 ± 2
CSC(=N)/C=C\CN  41 ± 2
C[SH+]C1=CCC(N)[N-]1  261 ± 2

---

C[C@@H]1CN=C[C@H]1O  0
C[C@@H]1CN=C[C@@H]1O  2 ± 2
CC(C)(C=N)C=O  10 ± 2
C=C(C)C(O)C=N  41 ± 2
CC1(C)OC1C=N  76 ± 2
CC1(C)N=CC1O  79 ± 2
C=C1C[C@@H](N)[C@@H]1O  88 ± 2
C=C(C)[C@@H]1O[C@H]1N  90 ± 2

---

CC1=NCCC1C[SiH3]  0
C=C1NCCC1C[SiH3]  33 ± 2
C=N/C(C)=C(\C)C[SiH3]  82 ± 2
C=NC(C)C(=C)C[SiH3]  101 ± 2
CC1=[NH+]CCC1C[SiH2-]  217 ± 3

---

CCC(=C/C#N)/C(Cl)=N/PC  0
CC/C(=C/C#N)[C-](Cl)/[NH+]=P/C  60 ± 4
CCC(=C=C=N)/C(Cl)=N/PC  149 ± 3

---

CC1CCC(=O)SC1=O  0
CC1CCC(=O)OC1=S  36 ± 3
CC(CC=C=O)C(=O)S  110 ± 3
CC(CC=C=O)C(O)=S  118 ± 3
C=CC(=O)O/C(S)=C\C  149 ± 3

---

CC(C)(C)C(=S)Cl  0
CC(C)CC(=S)Cl  2 ± 2
C=C(S)C(C)(C)Cl  13 ± 2
CC1(C)CC1(S)Cl  58 ± 2

---

CCCC(CC)[SiH2]OC  0
CCC(CCC[SiH3])OC  150 ± 3
CCCC([SiH3])(CC)OC  171 ± 3

---

CC(=O)CCC[SiH2]F  0
CC1(F)CCC[SiH2]O1  22 ± 2
C[C@@H](F)[C@H]1CC[SiH2]O1  75 ± 2
C/C(F)=C/CC[SiH2]O  97 ± 2
C=C(F)CCC[SiH2]O  107 ± 2

---

O=C1C(Cl)OCN1CO  0
OCOC1=NCOC1Cl  41 ± 3
C=NCOC(Cl)C(=O)O  73 ± 3
O=CC(Cl)O/C=N/CO  109 ± 3